Calculated relative energies of isomers, eV (gas phase, no zero-point energy; best shapes found; from a machine-learned potential, ±0.02 eV)

CC1=CC[C@@](C)(Cl)[C@@]1(C)N < C[C@H]1[C@@H]2C[C@@](Cl)(C2)[C@@]1(C)N < CC(=N)[C@@H](C)[C@@H]1C[C@@H](Cl)C1 < C=C[C@H](C)[C@](C)(N)C(=C)Cl
0.00, 0.57, 0.83, 1.11

Cl[C@H]1CCCC[C@H]1Cl < C[C@]1(Cl)CCC[C@@H]1Cl < C[C@]1(Cl)CCC[C@H]1Cl < C=C(Cl)C(Cl)CCC
0.00, 0.08, 0.21, 0.95

O=C=N[SiH2]CCl < O=C=NC[SiH2]Cl < O=C=NC([SiH3])Cl < O=CN1[SiH2]C1Cl < O=C(Cl)/N=C\[SiH3] < O=C/N=C(\[SiH3])Cl < [SiH3]OC1=NC1Cl
0.00, 0.04, 1.74, 2.21, 2.22, 2.28, 2.52

CC12CCC=NC[BH-]1[OH+]2 < CCCC1(C)BC=NO1 < CC12BCN(CCC1)O2 < C=C1BCN(O)CCC1
0.00, 0.91, 1.19, 1.52